Loss of isocyanic acid, calculated (gas phase, no zero-point energy; products apart; closed-shell steps only; from a machine-learned potential)

(barrier, reaction energy; kcal/mol)
C=C(C)[C@H]1[C@H]2[C@@H](C(N)=O)[C@@H]12>>C=C(C)[C@H]1[C@H]2C[C@H]21.N=C=O  83.4 ± 0.7  +15.1 ± 0.7
CP(C)[C@@H]1[C@H]2[C@H](C(N)=O)[C@H]21>>CP(C)[C@@H]1[C@H]2C[C@H]21.N=C=O  84.0 ± 0.7  +17.0 ± 0.7
NC(=O)[C@@H]1[C@H]2[C@H](Cl)[C@H]12>>ClC1[C@@H]2C[C@@H]12.N=C=O  85.4 ± 0.6  +17.6 ± 0.6
NC(=O)[C@H]1[C@@H]2[C@H](N)[C@H]12>>N=C=O.N[C@@H]1[C@@H]2C[C@H]12  88.7 ± 0.6  +18.1 ± 0.6
O=C=NS[C@H]1ON[C@@H]1Br>>N=C=O.S=C1ONC1Br  66.2 ± 0.6  -5.4 ± 0.6
NC(=O)[C@H]1[C@@H]2[C@H](CCO)[C@H]12>>N=C=O.OCC[C@@H]1[C@@H]2C[C@H]12  90.7 ± 0.7  +18.3 ± 0.7
N=C(O)P>>N=C=O.P  57.9 ± 0.3  +1.6 ± 0.3
NC(=O)[C@H]1[C@H]2C[C@H]21>>C1[C@@H]2C[C@H]12.N=C=O  91.0 ± 0.5  +18.4 ± 0.5